Calculated reactions and barriers (gas phase, electronic energies; reactants and products apart; from a machine-learned potential)

reactant: OB(O)[c:1]1cc[cH:2]o1.c1c[cH:3][cH:4]o1
product: OB(O)[C@:1]12C=C[C@H:2](O1)[C@H:4]1OC=C[C@@H:3]21
bonds: formed C1-C3, C2-C4
barrier: 34.7 ± 0.9 kcal/mol
reaction energy: 7.6 ± 0.9 kcal/mol

reactant: OB(O)[c:1]1cc[cH:2]o1.c1co[cH:3]c1
product: OB(O)[C@@H:1]1C=C[C@@H:2]([c:3]2ccco2)O1
bonds: broken C3-H4; formed C1-H4, C2-C3
barrier: 56.9 ± 0.9 kcal/mol
reaction energy: -0.2 ± 0.9 kcal/mol

reactant: OB(O)[c:1]1cc[cH:2]o1.c1co[cH:3]c1
product: OB(O)[C:1]1([c:3]2ccco2)C=C[CH2:2]O1
bonds: broken C3-H4; formed C1-C3, C2-H4
barrier: 61.3 ± 0.9 kcal/mol
reaction energy: 1.4 ± 0.9 kcal/mol


reactant: O=[CH:1][F:2].[CH:3]#[N:4]
product: O=[CH:1]/[N:4]=[CH:3]\[F:2]
bonds: broken C1-F2; formed C1-N4, F2-C3
barrier: 50.4 ± 0.3 kcal/mol
reaction energy: -1.3 ± 0.3 kcal/mol

reactant: O=[CH:1][F:2].[CH:3]#[N:4]
product: [F:2][CH:3]=[NH:4].[O+]#[C-:1]
bonds: broken C1-F2, C1-H5; formed F2-C3, H5-N4
barrier: 51.4 ± 0.4 kcal/mol
reaction energy: -2.4 ± 0.4 kcal/mol

reactant: O=[CH:1][F:2].[CH:3]#[N:4]
product: O=[CH:1][N+:4]#[C-:3].[FH:2]
bonds: broken C1-F2, C3-H5; formed C1-N4, F2-H5
barrier: 57.1 ± 0.4 kcal/mol
reaction energy: 21.2 ± 0.3 kcal/mol

reactant: F[CH:1]=[O:2].[CH:3]#[N:4]
product: F[CH:1]([OH:2])[N+:4]#[C-:3]
bonds: broken C3-H5; formed C1-N4, O2-H5
barrier: 66.6 ± 0.4 kcal/mol
reaction energy: 11.9 ± 0.3 kcal/mol


reactant: ClC(=[CH2:1])[O:2][C:3]1=[CH:4][CH:5]1Cl
product: ClC([CH2:1][CH:5](Cl)[C:3]#[CH:4])=[O:2]
bonds: broken O2-C3, C4-C5; formed C1-C5
barrier: 46.0 ± 0.6 kcal/mol
reaction energy: -43.4 ± 0.6 kcal/mol

reactant: C=[C:1](Cl)[O:2]C1=C[CH:3]1[Cl:4]
product: C1=[CH:3]C1=[O:2].C=[C:1](Cl)[Cl:4]
bonds: broken C1-O2, C3-Cl4; formed C1-Cl4
barrier: 53.4 ± 0.6 kcal/mol
reaction energy: 3.6 ± 0.6 kcal/mol

reactant: ClC(=[CH2:1])[O:2][C:3]1=CC1Cl
product: ClC([CH2:1][C:3]1=CC1Cl)=[O:2]
bonds: broken O2-C3; formed C1-C3
barrier: 56.1 ± 0.6 kcal/mol
reaction energy: -32.8 ± 0.6 kcal/mol

reactant: ClC(OC1=C[CH:2]1Cl)=[CH2:1]
product: Cl[C-](/[O+]=C1C=[C:2]/1Cl)[CH3:1]
bonds: broken C2-H3; formed C1-H3
barrier: 64.9 ± 0.6 kcal/mol
reaction energy: 57.6 ± 2.1 kcal/mol

reactant: ClC1C([O:3][C:2](Cl)=[CH2:1])=[CH:4]1
product: ClC1C(=[O:3])[CH2:4]1.Cl[C:2]#[CH:1]
bonds: broken C1-H5, C2-O3; formed C4-H5
barrier: 67.0 ± 0.6 kcal/mol
reaction energy: 21.5 ± 0.6 kcal/mol


reactant: C[BH:3]C.F[CH:1]=[O:2]
product: C[B:3](C)[O:2][CH2:1]F
bonds: broken B3-H4; formed C1-H4, O2-B3
barrier: 8.8 ± 0.4 kcal/mol
reaction energy: -45.6 ± 0.4 kcal/mol

reactant: C[BH:3]C.O=[CH:1][F:2]
product: C[B:3](C)[F:2].O=[CH2:1]
bonds: broken C1-F2, B3-H4; formed C1-H4, F2-B3
barrier: 15.6 ± 0.4 kcal/mol
reaction energy: -35.5 ± 0.4 kcal/mol

reactant: C[BH:3]C.O=[CH:1][F:2]
product: C[B:3](C)[F:2].[H:4][H:5].[O+]#[C-:1]
bonds: broken C1-F2, C1-H4, B3-H5; formed F2-B3, H4-H5
barrier: 21.6 ± 0.4 kcal/mol
reaction energy: -30.2 ± 0.4 kcal/mol

reactant: C[BH:3][CH3:4].F[CH:1]=[O:2]
product: C[BH:3][O:2][CH:1](F)[CH3:4]
bonds: broken B3-C4; formed C1-C4, O2-B3
barrier: 22.1 ± 0.4 kcal/mol
reaction energy: -41.2 ± 0.4 kcal/mol

reactant: C[BH:4][CH3:3].O=[CH:1][F:2]
product: C[BH:4][F:2].O=[CH:1][CH3:3]
bonds: broken C1-F2, C3-B4; formed C1-C3, F2-B4
barrier: 32.1 ± 0.4 kcal/mol
reaction energy: -31.2 ± 0.4 kcal/mol